Calculated reactions, lowest barriers found (gas phase, electronic energies; reactants and products apart)

product, barrier, reaction energy (eV)

Reactions of C=C(C)N(O)C(=C)O
C=C(C)/[N+]([O-])=C(/C)O	1.23 ± 0.02	-0.11 ± 0.02
C=C=O.CC(C)=NO	1.61 ± 0.02	-0.08 ± 0.02
C=C(C)NO.C=C=O	1.63 ± 0.02	0.58 ± 0.02
C=C(C)N(O)C(C)=O	2.04 ± 0.02	-0.96 ± 0.02
C#CC.C/C(O)=N\O	2.87 ± 0.03	0.68 ± 0.02


Reactions of CN=C=C1C(=O)C1F
CN=C=C=CF.[C-]#[O+]	1.30 ± 0.02	-0.47 ± 0.02
CC(=O)/C(C#N)=C/F	2.54 ± 0.09	-2.67 ± 0.02
C=NC#CC(=O)CF	2.63 ± 0.02	-0.63 ± 0.03


Reactions of C#CC(=C)C1OCO1
C#CC(=C)C=O.C=O	1.60 ± 0.01	-0.13 ± 0.01
C#C/C(C)=C/OC=O	2.58 ± 0.02	-1.56 ± 0.01


Reactions of C#CNCCl.O=CCN=O
O=NCC(O)C=C=NCCl	0.72 ± 0.03	-1.27 ± 0.03